Easiest reactions found, calculated (gas phase, electronic energies; reactants and products apart; closed-shell steps only; from a machine-learned potential)

{
 "reactant": "C=C1C(=C=CCl)OC1O",
 "reactions_ev": [
  {
   "product": "C=C(C=O)C(O)=C=CCl",
   "barrier": 1.65,
   "reaction_energy": -0.75,
   "error": 0.03
  },
  {
   "product": "C#CC(O)OC#CCCl",
   "barrier": 2.82,
   "reaction_energy": 1.19,
   "error": 0.03
  }
 ]
}

{
 "reactant": "C=C1CNCC1C(=O)Br",
 "reactions_ev": [
  {
   "product": "C=C1C[NH2+]C/C1=C(\\[O-])Br",
   "barrier": 2.34,
   "reaction_energy": 1.27,
   "error": 0.03,
   "type": "hydrogen shift"
  },
  {
   "product": "C=C1CNCC1(Br)C=O",
   "barrier": 2.75,
   "reaction_energy": 0.41,
   "error": 0.03
  },
  {
   "product": "C=C1CNC/C1=C(/O)Br",
   "barrier": 3.31,
   "reaction_energy": 0.65,
   "error": 0.03,
   "type": "[1,3] hydrogen shift"
  },
  {
   "product": "C=C(C)C(C=N)C(=O)Br",
   "barrier": 3.33,
   "reaction_energy": 0.2,
   "error": 0.09
  },
  {
   "product": "C[C@@]12CN1C[C@@H]2C(=O)Br",
   "barrier": 3.9,
   "reaction_energy": 1.02,
   "error": 0.03
  }
 ]
}

{
 "reactant": "C[C@H](O)C[C@@H](C)P",
 "reactions_ev": [
  {
   "product": "C=CCC(C)P.O",
   "barrier": 3.04,
   "reaction_energy": 0.67,
   "error": 0.02,
   "type": "loss of water"
  },
  {
   "product": "C/C=C/C(C)P.O",
   "barrier": 3.08,
   "reaction_energy": 0.53,
   "error": 0.02,
   "type": "loss of water"
  },
  {
   "product": "CCCC(C)OP",
   "barrier": 3.55,
   "reaction_energy": -0.25,
   "error": 0.02
  },
  {
   "product": "CC(C)P.CC=O",
   "barrier": 3.85,
   "reaction_energy": 0.58,
   "error": 0.02,
   "type": "loss of acetaldehyde"
  }
 ]
}

{
 "reactant": "C=NC1=P(OC(C)O)=C1NO",
 "reactions_ev": [
  {
   "product": "CC(O)OP1C(=N)/C1=N\\CO",
   "barrier": 1.94,
   "reaction_energy": -0.96,
   "error": 0.04,
   "type": "[1,6] shift of a group"
  },
  {
   "product": "C=NC(=C=N)P(O)OC(C)O",
   "barrier": 2.11,
   "reaction_energy": -2.62,
   "error": 0.03
  },
  {
   "product": "C=NC1=P(O)=C1NO.CC=O",
   "barrier": 2.11,
   "reaction_energy": 0.66,
   "error": 0.03,
   "type": "loss of acetaldehyde"
  },
  {
   "product": "C/N=C1\\C(=N/O)P1OC(C)O",
   "barrier": 2.29,
   "reaction_energy": 0.25,
   "error": 0.04,
   "type": "[1,6] hydrogen shift"
  },
  {
   "product": "CC1OCNC2=C(NO)P2O1",
   "barrier": 2.32,
   "reaction_energy": -0.28,
   "error": 0.03
  },
  {
   "product": "C[C@@H]1OCN=C2[C@@H](NO)P2O1",
   "barrier": 3.26,
   "reaction_energy": 0.08,
   "error": 0.03
  }
 ]
}

{
 "reactant": "N[C@@H](C=S)/C(S)=N\\[C@H]1C=CS1",
 "reactions_ev": [
  {
   "product": "NC(C=S)/C(S)=N\\C=C\\C=S",
   "barrier": 0.43,
   "reaction_energy": -0.39,
   "error": 0.04,
   "type": "ring opening"
  },
  {
   "product": "NC(=C\\[S-])/C(S)=N\\C1CC=[S+]1",
   "barrier": 1.33,
   "reaction_energy": 0.94,
   "error": 0.09,
   "type": "[1,5] hydrogen shift"
  },
  {
   "product": "NC(C[S-])C(=[SH+])/N=C1/C=CS1",
   "barrier": 1.46,
   "reaction_energy": 1.37,
   "error": 0.09,
   "type": "[1,5] hydrogen shift"
  }
 ]
}

{
 "reactant": "C=C=C1CC1S.CNC1CN=N1",
 "reactions_ev": [
  {
   "product": "C=C=C1C[C@@H]1SN1NC[C@@H]1NC",
   "barrier": 1.68,
   "reaction_energy": -0.36,
   "error": 0.09,
   "type": "addition"
  }
 ]
}

{
 "reactant": "CN(CN)O[C@@]1(C)C[C@H]1O",
 "reactions_ev": [
  {
   "product": "CC(=O)CC(O)N(C)CN",
   "barrier": 1.78,
   "reaction_energy": -2.45,
   "error": 0.09
  },
  {
   "product": "CN(CN)OC(C)(C)C=O",
   "barrier": 2.87,
   "reaction_energy": -0.75,
   "error": 0.03
  },
  {
   "product": "CC1=CC1O.CN(O)CN",
   "barrier": 3.66,
   "reaction_energy": 1.61,
   "error": 0.03
  }
 ]
}

{
 "reactant": "C/N=C(/P)CN",
 "reactions_ev": [
  {
   "product": "CNC(=P)CN",
   "barrier": 1.75,
   "reaction_energy": -0.48,
   "error": 0.02,
   "type": "[1,3] hydrogen shift"
  },
  {
   "product": "C/N=C1\\CP1.N",
   "barrier": 2.49,
   "reaction_energy": 0.86,
   "error": 0.09,
   "type": "loss of ammonia"
  },
  {
   "product": "CNC1(P)CN1",
   "barrier": 3.04,
   "reaction_energy": 0.57,
   "error": 0.02
  },
  {
   "product": "NCP.[C-]#[N+]C",
   "barrier": 3.19,
   "reaction_energy": 0.83,
   "error": 0.02
  },
  {
   "product": "CN/C(P)=C/N",
   "barrier": 3.55,
   "reaction_energy": -0.13,
   "error": 0.02,
   "type": "[1,3] hydrogen shift"
  },
  {
   "product": "CN.CN=C=P",
   "barrier": 3.91,
   "reaction_energy": 0.71,
   "error": 0.03,
   "type": "loss of methylamine"
  }
 ]
}